Calculated relative energies of isomers, kcal/mol (electronic energies, gas phase; best shapes found; from a machine-learned potential, ±0.7 kcal/mol)

| isomer | energy |
|---|---|
| CC(C#N)/C(Cl)=C/CCl | 0 |
| CC(C#N)/C=C(\Cl)CCl | 0 |
| CC1(/C=C(\Cl)CCl)C=N1 | 41 |

---

| isomer | energy |
|---|---|
| CC1=COC=NC1(N)C#N | 0 |
| C=NN/C(C#N)=C(/C)C=O | 23 |
| CC1=C(C#N)NN=COC1 | 24 |
| CC1=COCN=[NH+][C-]1C#N | 37 |
| CC1=COCN2NC12C#N | 41 |

---

| isomer | energy |
|---|---|
| C=C(C)CC(Br)=C=S | 0 |
| C=C(C)CSC#CBr | 19 |
| C=CC(C)SC#CBr | 21 |
| CC1(SC#CBr)CC1 | 26 |
| C[C@]12C[C@H]1[C@@H](Br)[C]S2 | 27 |

---

| isomer | energy |
|---|---|
| OC1=CC(O)CC(S)=C1Cl | 0 |
| C/C(S)=C(/Cl)C(=O)/C=C/O | 7 |
| C=C(S)/C(Cl)=C(\O)CC=O | 17 |
| C=C(S)/C(Cl)=C(O)/C=C/O | 20 |
| C/C(S)=C(\Cl)C(O)=C=CO | 36 |
| C=C1SC1(Cl)/C(O)=C\CO | 38 |